Retro-[2+2] cycloaddition, calculated (gas phase, electronic energies; products apart; closed-shell steps only; from a machine-learned potential)

reaction energy, barrier in kcal/mol
CCC/N=C1/CC=N1>>C#N.C=C=NCCC  10.4 ± 0.6  55.6 ± 0.6
CC(=O)C1(O)CC(=O)S1>>C=C=O.CC(=O)C(O)=S  28.4 ± 0.6  45.1 ± 0.6
C[C@@]1(F)OC[C@H]1PBr>>C=CPBr.CC(=O)F  -3.4 ± 0.6  58.9 ± 0.6
C=CC1NSC1=O>>C=CC=N.O=C=S  -21.6 ± 0.5  48.7 ± 2.1
C=C=CC1(N)CCN1>>C=C=CC(=C)N.C=N  13.3 ± 0.6  63.2 ± 2.1
CC[C@@H]1C[C@@H](OC)O1>>C=COC.CCC=O  11.6 ± 0.3  54.4 ± 0.3